Calculated reactions and barriers (gas phase, electronic energies; closed-shell steps only; ±3 kJ/mol)

NP[C:3]#C[CH:2]1NSCC(=[CH2:1])[S:4]1 → NP[C:3]1=C=[CH:2]NSCC(=[S:4])[CH2:1]1 ([3,3] sigmatropic shift): broken C2–S4; formed C1–C3; activation energy 107 kJ/mol; ΔE -5 kJ/mol

NPC#C[CH:3]1[NH:2]SCC(=[CH2:1])[S:4]1 → NPC#C/[CH:3]=[N:2]/SCC([CH3:1])=[S:4] (rearrangement): broken N2–H5, C3–S4; formed C1–H5; activation energy 157 kJ/mol; ΔE 22 kJ/mol

C=C1CSN[CH:1](C#C[PH:2]N)[S:3]1 → C=C(CSN[CH:1]=C=C=[P:2]N)[SH:3] (rearrangement): broken C1–S3, P2–H4; formed S3–H4; activation energy 210 kJ/mol; ΔE 54 kJ/mol

---

C[C@@H]1C[C@@H](C)C([NH2:3])=[C:1]([OH:2])C1 → C[C@@H]1C[C@@H](C)C(=[NH:3])[C@H:1]([OH:2])C1 (rearrangement): broken O2–H4, N3–H5; formed C1–H4, O2–H5; activation energy 257 kJ/mol; ΔE -4 kJ/mol